Computed reactions, easiest found (gas phase, electronic energies; relative to the pair in contact; products in contact)

C=[N+]([O-])[O-].COCCC(=O)SC
- COC/C=C(\[O-])SC.C[N+](=O)[O-]: barrier 16.4 ± 0.8 kcal/mol   ΔE -1.0 ± 0.8 kcal/mol  (hydrogen transfer between molecules)
- C=[N+]([O-])OC/C=C(\[O-])SC.CO: barrier 45.1 ± 0.9 kcal/mol   ΔE 10.8 ± 0.8 kcal/mol
- C=N[O-].COCCC(=O)S(C)=O: barrier 53.9 ± 0.9 kcal/mol   ΔE 11.9 ± 0.8 kcal/mol  (substitution at oxygen)
- CSC(=O)CCOC[N+](=O)[O-].[CH3-]: barrier 69.4 ± 2.2 kcal/mol   ΔE 53.2 ± 2.2 kcal/mol  (substitution at oxygen)
CC(=O)OP(=O)(O)O.[BH4-]
- B.CC(O)OP(=O)([O-])O: barrier 4.4 ± 0.6 kcal/mol   ΔE -7.5 ± 0.7 kcal/mol
CC(=O)OP(=O)(O)O.[Br-]
- CC(=O)Br.O=P([O-])(O)O: barrier 27.2 ± 0.7 kcal/mol   ΔE 24.0 ± 0.8 kcal/mol  (substitution at carbon)
- CC(=O)O.O=P([O-])(O)Br: barrier 44.7 ± 0.7 kcal/mol   ΔE 8.7 ± 0.7 kcal/mol
C=C(C)CC(=O)OP(=O)(O)O.[Br-]
- C=C(C)CC(=O)Br.O=P([O-])(O)O: barrier 27.3 ± 0.9 kcal/mol   ΔE 25.9 ± 0.9 kcal/mol  (substitution at carbon)
- C=C(C)CC(=O)O.O=P([O-])(O)Br: barrier 39.6 ± 0.9 kcal/mol   ΔE 9.1 ± 0.9 kcal/mol
- C#CC.CC(=O)OP(=O)(O)O.[Br-]: barrier 99.3 ± 0.9 kcal/mol   ΔE 31.4 ± 0.8 kcal/mol
O=C(CCO)OP(=O)(O)O.[F-]
- F.O=P(O)(O)O/C([O-])=C/CO: barrier 2.8 ± 0.8 kcal/mol   ΔE -7.7 ± 0.8 kcal/mol  (hydrogen transfer between molecules)
O=CCC(=O)OP(=O)(O)O.O=N[O-]
- O=C/C=C(/[O-])OP(=O)(O)O.O=NO: barrier 10.2 ± 0.9 kcal/mol   ΔE -3.2 ± 0.9 kcal/mol  (hydrogen transfer between molecules)
- O=C(/C=C\O)OP(=O)([O-])O.O=NO: barrier 65.9 ± 0.9 kcal/mol   ΔE -8.4 ± 0.9 kcal/mol
CC(=O)OP(=O)(O)O.O=[N+]=O
- CC#[O+].O=[N+]([O-])OP(=O)(O)O: barrier 31.2 ± 0.8 kcal/mol   ΔE 26.2 ± 0.8 kcal/mol  (substitution at oxygen)